Computed reactions, easiest found (gas phase, no zero-point energy; products apart)

Reactant: CC1(N=O)C=NCN1
Product: C[C@]12NC=N[C@H]1N2O
Barrier: 35.2 ± 0.6 kcal/mol
Reaction energy: -0.6 ± 0.6 kcal/mol

Reactant: CC1(N=O)C=NCN1
Product: C=C1C=NCN1.N=O
Barrier: 43.2 ± 2.1 kcal/mol
Reaction energy: 24.5 ± 0.6 kcal/mol

Reactant: CC1(N=O)C=NCN1
Product: CC1(N[O-])C=NC=[NH+]1
Barrier: 52.4 ± 2.1 kcal/mol
Reaction energy: 17.8 ± 2.1 kcal/mol